Reactions found by calculation (gas phase, electronic energies; products apart; closed-shell steps only; from a machine-learned potential)

C[CH2:1][CH:2](OCN)[O:3]C=[O:4] → C(=[O:3])[OH:4].C/[CH:1]=[CH:2]/OCN (loss of formic acid): broken C1-H5, C2-O3; formed O4-H5; barrier 37.4 ± 0.6 kcal/mol   ΔE = 18.5 ± 0.6 kcal/mol

CC[CH:1]([O:2]C=O)[O:3][CH2:4]N → CC[CH:1]=[O:3].N[CH2:4][O:2]C=O (fragmentation): broken C1-O2, O3-C4; formed O2-C4; barrier 44.0 ± 0.6 kcal/mol   ΔE = 9.3 ± 0.6 kcal/mol

C[CH2:1][CH:2](OC=O)[O:3]CN → C/[CH:1]=[CH:2]/OC=O.NC[OH:3] (fragmentation): broken C1-H4, C2-O3; formed O3-H4; barrier 77.1 ± 0.6 kcal/mol   ΔE = 22.8 ± 0.6 kcal/mol

* * *

COP(C[CH:2]([CH2:1]C)[SH:3])OC → COP(C/[CH:2]=[CH:1]/C)OC.[SH2:3] (loss of hydrogen sulfide): broken C1-H4, C2-S3; formed S3-H4; barrier 69.4 ± 0.7 kcal/mol   ΔE = 19.1 ± 0.7 kcal/mol

CCC([SH:1])[CH2:2][P:3](OC)OC → CCC([S:1][P:3](OC)OC)[CH3:2] (rearrangement): broken S1-H4, C2-P3; formed S1-P3, C2-H4; barrier 75.9 ± 0.7 kcal/mol   ΔE = -10.7 ± 0.7 kcal/mol

CC[CH:1]([SH:2])[CH2:3]P(OC)OC → CC[CH:1]=[S:2].COP(OC)[CH3:3] (fragmentation): broken C1-C3, S2-H4; formed C3-H4; barrier 82.5 ± 0.7 kcal/mol   ΔE = 20.1 ± 0.7 kcal/mol

COP(C[CH:2]([CH2:1]C)[SH:3])OC → COP(C[CH:2]=[S:3])OC.C[CH3:1] (loss of ethane): broken C1-C2, S3-H4; formed C1-H4; barrier 88.0 ± 2.1 kcal/mol   ΔE = 21.2 ± 0.7 kcal/mol

* * *

C/[CH:1]=[N:2]/C1(/[CH:3]=N/[CH3:4])CCSC1 → C[CH2:1][N:2]1[C@]2(CCSC2)[C@@H:3]1N=[CH2:4] (rearrangement): broken C4-H5; formed C1-H5, N2-C3; barrier 61.9 ± 0.8 kcal/mol   ΔE = 17.4 ± 0.8 kcal/mol

C/N=C/C1(/[N:2]=C/[CH3:1])CCSC1 → C/N=C/C1([NH:2]C=[CH2:1])CCSC1 ([1,3] hydrogen shift): broken C1-H3; formed N2-H3; barrier 69.2 ± 0.8 kcal/mol   ΔE = 5.0 ± 0.8 kcal/mol